Easiest reactions found, calculated (gas phase, no zero-point energy; products apart; closed-shell steps only)

CC[C@@H](N)C[C@@H](C)CN

| product | barrier (kJ/mol) | reaction energy (kJ/mol) |
|---|---|---|
| C=C(C)CC(N)CC.N | 324 ± 3 | 52 ± 3 |
| C/C=C\CC(C)CN.N | 326 ± 3 | 64 ± 3 |
| CC.CC(CN)CC=N | 435 ± 3 | 72 ± 3 |
| C=N.CCCC(N)CC | 440 ± 3 | 96 ± 3 |

C/C=C(\O)[C@@](C)(N)[C@H](C)N=N

| product | barrier (kJ/mol) | reaction energy (kJ/mol) |
|---|---|---|
| C[C@@H]1NN[C@@H](C)[C@](C)(N)C1=O | 130 ± 3 | -92 ± 3 |

N#CC1=C(Cl)CCO1

| product | barrier (kJ/mol) | reaction energy (kJ/mol) |
|---|---|---|
| N#CC(=O)C1(Cl)CC1 | 239 ± 9 | 30 ± 2 |
| N#C[C-]1[O+]=CCC1Cl | 284 ± 2 | 154 ± 2 |